Easiest reactions found, calculated (electronic energies, gas phase; ±0.8 kcal/mol)

{"reactant": "C=C1CCC1(Cl)C(=C)N=C=N", "reactions_kcal_mol": [{"product": "C=C1N=C=N[C@]2(C)CC[C@]12Cl", "barrier": 53.3, "reaction_energy": 14.2}]}

{"reactant": "C=C=C=C(F)C/C=C(\\C)OC", "reactions_kcal_mol": [{"product": "C=C=C[C@]1(F)C[C@@H]1C(=C)OC", "barrier": 45.1, "reaction_energy": -1.2}]}